Calculated reactions, lowest barriers found (electronic energies, gas phase; reactants and products apart; closed-shell steps only)

reactant: O=C1CNCC2=C1C2
product: C=C1CC1=C=O.C=N
barrier: 48.4 ± 0.6 kcal/mol
reaction energy: 21.9 ± 0.6 kcal/mol

reactant: O=C1CNCC2=C1C2
product: OC1=C2CC2=CNC1
barrier: 60.6 ± 0.6 kcal/mol
reaction energy: 7.2 ± 0.6 kcal/mol

reactant: O=C1CNCC2=C1C2
product: C=C(O)C1=C(C=N)C1
barrier: 70.6 ± 0.8 kcal/mol
reaction energy: -0.3 ± 0.6 kcal/mol

reactant: O=C1CNCC2=C1C2
product: OC1=CNCC2=C1C2
barrier: 73.0 ± 0.6 kcal/mol
reaction energy: 11.9 ± 0.6 kcal/mol

reactant: O=C1CNCC2=C1C2
product: OC12CN1CC1=C2C1
barrier: 75.2 ± 0.6 kcal/mol
reaction energy: 37.5 ± 0.6 kcal/mol


reactant: CON(C)C=S.[SiH3]/C=C\C=S
product: CON(C)CS[SiH2]/C=C\C=S
barrier: 32.3 ± 0.8 kcal/mol
reaction energy: -30.8 ± 0.8 kcal/mol


reactant: C=NC1=CC1.CN1C/C1=C/Br
product: CN1C[C@]12[C@H](Br)CN=C1C[C@H]12
barrier: 20.5 ± 0.8 kcal/mol
reaction energy: -60.1 ± 0.8 kcal/mol

reactant: C=NC1=CC1.CN1C/C1=C/Br
product: CN1C[C@]12CN=C1C[C@H]1[C@@H]2Br
barrier: 20.7 ± 0.8 kcal/mol
reaction energy: -57.5 ± 0.8 kcal/mol


reactant: CCCC(=O)Cl.NOC1N=C1S
product: CCC[C@](O)(Cl)N1C(=S)[C@H]1ON
barrier: 18.0 ± 0.8 kcal/mol
reaction energy: -10.7 ± 0.8 kcal/mol

reactant: CCCC(=O)Cl.NOC1N=C1S
product: CCCC(=O)SC1=NC1ON.Cl
barrier: 25.5 ± 0.8 kcal/mol
reaction energy: -2.4 ± 0.8 kcal/mol


reactant: [BH3-]OC(=[NH2+])CCc1ccccc1
product: [NH2+]=C1CCC2([BH2-]O1)C=CCC=C2
barrier: 79.7 ± 0.8 kcal/mol
reaction energy: 15.1 ± 0.8 kcal/mol


reactant: CC1(OP)CC12CC2
product: CC(=O)C1(CP)CC1
barrier: 46.1 ± 2.1 kcal/mol
reaction energy: -25.9 ± 0.6 kcal/mol

reactant: CC1(OP)CC12CC2
product: CC1([PH2]=O)CC12CC2
barrier: 73.5 ± 2.1 kcal/mol
reaction energy: -20.6 ± 0.6 kcal/mol

reactant: CC1(OP)CC12CC2
product: CC1=CC12CC2.OP
barrier: 80.7 ± 0.6 kcal/mol
reaction energy: 41.4 ± 0.6 kcal/mol

reactant: CC1(OP)CC12CC2
product: CC1=C(CCOP)C1
barrier: 84.2 ± 0.6 kcal/mol
reaction energy: 8.4 ± 0.6 kcal/mol

reactant: CC1(OP)CC12CC2
product: CCC1=CC1(C)OP
barrier: 102.3 ± 0.6 kcal/mol
reaction energy: 3.3 ± 0.6 kcal/mol


reactant: C#CC1=NON1.CSC1PS1
product: C=C(C1=NON1)P1SC1SC
barrier: 27.8 ± 2.2 kcal/mol
reaction energy: -46.9 ± 0.8 kcal/mol


reactant: CNC(O)C=S.O=C1CNNS1
product: CN[C@H](O)[C@@H](S)OC1=CNNS1
barrier: 36.5 ± 0.8 kcal/mol
reaction energy: 5.8 ± 0.8 kcal/mol